Easiest reactions found, calculated (gas phase, no zero-point energy; reactants and products apart; closed-shell steps only; from a machine-learned potential)

reactant: C#N.N#C/C=C/CCO
product: OCCC1C=C=NC=N1
reaction energy: 30.5 ± 0.6 kcal/mol
barrier: 43.9 ± 0.6 kcal/mol

reactant: C#N.N#C/C=C/CCO
product: N#CC(C=C=N)CCO
reaction energy: -1.4 ± 0.6 kcal/mol
barrier: 60.0 ± 0.6 kcal/mol

reactant: C=CC#N.C=CO
product: N#CCCCC=O
reaction energy: -34.7 ± 0.5 kcal/mol
barrier: 24.7 ± 0.5 kcal/mol

reactant: C=CC#N.C=CO
product: CC(C#N)CC=O
reaction energy: -33.7 ± 0.5 kcal/mol
barrier: 28.7 ± 0.5 kcal/mol

reactant: C=CC#N.C=CO
product: OC1CCC=C=N1
reaction energy: 13.6 ± 0.5 kcal/mol
barrier: 31.4 ± 0.5 kcal/mol

reactant: C=CC#N.C=CO
product: C=C/C=N/CC=O
reaction energy: -9.3 ± 0.5 kcal/mol
barrier: 43.9 ± 0.5 kcal/mol

reactant: C=CC#N.C=CO
product: OC1CC=C=NC1
reaction energy: 17.8 ± 0.5 kcal/mol
barrier: 45.3 ± 2.1 kcal/mol

reactant: C=CC#N.C=CO
product: C=C=C=NCCO
reaction energy: 22.9 ± 0.5 kcal/mol
barrier: 59.5 ± 0.5 kcal/mol

reactant: C[C@@H](CN)[C@@H](C)C(O)O
product: C[C@@H](C=O)[C@@H](C)CN.O
reaction energy: 10.4 ± 0.6 kcal/mol
barrier: 47.0 ± 0.6 kcal/mol

reactant: C[C@@H](CN)[C@@H](C)C(O)O
product: CCC(C)CN.O=CO
reaction energy: 2.8 ± 0.6 kcal/mol
barrier: 82.0 ± 0.6 kcal/mol

reactant: C[C@@H](CN)[C@@H](C)C(O)O
product: C=N.CCC(C)C(O)O
reaction energy: 23.1 ± 0.6 kcal/mol
barrier: 102.2 ± 0.6 kcal/mol

reactant: CC(C)/C=C/C#N.CNC
product: CC(C)/C=C/C(=N)N(C)C
reaction energy: -13.1 ± 0.7 kcal/mol
barrier: 47.1 ± 0.7 kcal/mol

reactant: CC(C)/C=C/C#N.CNC
product: CC(C)CC(C#N)N(C)C
reaction energy: -19.2 ± 0.7 kcal/mol
barrier: 51.1 ± 0.7 kcal/mol

reactant: CC(C)/C=C/C#N.CNC
product: CN[C@@H](C(C)C)[C@@H](C)C#N
reaction energy: -23.7 ± 0.7 kcal/mol
barrier: 68.3 ± 0.7 kcal/mol

reactant: CC(C)/C=C/C#N.CNC
product: CNCC(=N)/C=C/C(C)C
reaction energy: -7.6 ± 0.7 kcal/mol
barrier: 72.2 ± 2.1 kcal/mol

reactant: CC(C)/C=C/C#N.CNC
product: CC(C)/C=C/[C]NN(C)C
reaction energy: 50.0 ± 0.7 kcal/mol
barrier: 89.0 ± 0.7 kcal/mol

reactant: OCc1c[pH]c(O)n1
product: OCC1=NC(O)=PC1
reaction energy: -1.6 ± 0.6 kcal/mol
barrier: 23.8 ± 0.6 kcal/mol

reactant: OCc1c[pH]c(O)n1
product: OCc1cpc([OH2+])[n-]1
reaction energy: 45.6 ± 0.6 kcal/mol
barrier: 68.0 ± 0.6 kcal/mol

reactant: OCc1c[pH]c(O)n1
product: O=C1N=C(CO)C=[PH2]1
reaction energy: 21.1 ± 0.6 kcal/mol
barrier: 68.2 ± 0.6 kcal/mol

reactant: C=C(NO)C(CC)NC#N
product: CC[C@@H]1N(C#N)[C@@]1(C)NO
reaction energy: 9.2 ± 0.7 kcal/mol
barrier: 48.3 ± 0.7 kcal/mol

reactant: C=C(NO)C(CC)NC#N
product: CCC(NC#N)/C(C)=N\O
reaction energy: -14.3 ± 0.7 kcal/mol
barrier: 53.9 ± 0.7 kcal/mol

reactant: C=C(NO)C(CC)NC#N
product: C=C(NO)C(CC)N=C=N
reaction energy: 4.6 ± 0.7 kcal/mol
barrier: 62.2 ± 0.7 kcal/mol

reactant: C=C(NO)C(CC)NC#N
product: CCC1NC(=N)C/C1=N/O
reaction energy: -26.0 ± 0.7 kcal/mol
barrier: 68.7 ± 0.7 kcal/mol

reactant: C=C(NO)C(CC)NC#N
product: C=CNO.CC/C=N\C#N
reaction energy: 23.0 ± 0.7 kcal/mol
barrier: 78.3 ± 2.1 kcal/mol

reactant: C=C(NO)C(CC)NC#N
product: CCC1N[C]NC/C1=N/O
reaction energy: 6.1 ± 0.7 kcal/mol
barrier: 83.7 ± 0.7 kcal/mol